Loss of isocyanic acid, calculated (gas phase, electronic energies; products apart; closed-shell steps only; ±0.6 kcal/mol)

reaction energy in kcal/mol
CCC/C=C(\C)OC#N → C=C=CCCC.N=C=O: +7.2
CCC(C)(C)P(O)N=C=O → CCC(C)(C)P=O.N=C=O: +33.0
NC(=O)[C@@H]1C[C@@H]1Cl → ClC1CC1.N=C=O: +16.3
NCCC(N)=O → CCN.N=C=O: +18.4
COC(N)CC(N)=O → COC(C)N.N=C=O: +16.3
NC(=O)CC(N)C1CC1 → CC(N)C1CC1.N=C=O: +18.6
C=CCC(N)CC(N)=O → C=CCC(C)N.N=C=O: +17.8
COC(=O)C(N)CC(N)=O → COC(=O)C(C)N.N=C=O: +16.9
NC(=O)[C@@H]1C[C@H]1C(F)F → FC(F)C1CC1.N=C=O: +19.8
CC(N)C(N)=O → CCN.N=C=O: +20.2